C=C/C=C\Cl with 4 partners: lowest computed barriers found (gas phase, electronic energies; relative to separate molecules; closed-shell steps only; machine-learned potential, ±0.5 kcal/mol)

barrier and reaction energy in kcal/mol
formaldehyde oxide → Cl/C=C\C1COOC1   -0.8   -60.9
boron trifluoride → FB(F)CC(F)/C=C\Cl   36.2   +20.3
silane → C/C=C\C([SiH3])Cl   38.2   -26.7
water → OC/C=C\CCl   57.9   -6.3